Calculated reactions and barriers (electronic energies, gas phase; products apart; closed-shell steps only; from a machine-learned potential)

FC(Cl)C([O:3][CH:2]=[CH2:1])=[CH2:4] → FC(Cl)C(=[O:3])[CH3:4].[CH:1]#[CH:2] (loss of acetylene): broken C1–H5, C2–O3; formed C4–H5; Ea = 2.63 ± 0.02 eV; ΔE 0.86 ± 0.02 eV

FC(Cl)[C:3]([O:2]C=[CH2:1])=[CH2:4] → C([CH3:1])=[O:2].FC(Cl)[C:3]#[CH:4] (loss of acetaldehyde): broken O2–C3, C4–H5; formed C1–H5; Ea = 2.85 ± 0.03 eV; ΔE 1.09 ± 0.02 eV

C=[C:3]([O:2]C=[CH2:1])[CH:4](F)Cl → C([CH3:1])=[O:2].C=[C:3]=[C:4](F)Cl (loss of acetaldehyde): broken O2–C3, C4–H5; formed C1–H5; Ea = 3.09 ± 0.02 eV; ΔE 1.14 ± 0.02 eV

C=[CH:1][O:2]C(C(F)Cl)=[CH2:3] → C=[CH:1][CH2:3]C(C(F)Cl)=[O:2] ([1,3] shift of a group): broken C1–O2; formed C1–C3; Ea = 3.14 ± 0.02 eV; ΔE -0.72 ± 0.02 eV

C=[C:3](C(F)Cl)[O:2]C=[CH2:1] → C=[C:3](C(F)Cl)[CH2:1]C=[O:2] ([1,3] shift of a group): broken O2–C3; formed C1–C3; Ea = 3.38 ± 0.03 eV; ΔE -0.70 ± 0.02 eV

CN(C)[C:4](=C=[CH:3][O:2][CH3:1])CCS → CN(C)[CH:4](C#[CH:3])CCS.[CH2:1]=[O:2] (loss of formaldehyde): broken C1–H5, O2–C3; formed C4–H5; Ea = 2.54 ± 0.03 eV; ΔE 0.84 ± 0.03 eV

COC=C=C(N(C)C)[CH2:1][CH2:2][SH:3] → COC=C=C(N(C)C)[CH:1]=[CH2:2].[SH2:3] (loss of hydrogen sulfide): broken C1–H4, C2–S3; formed S3–H4; Ea = 3.21 ± 0.04 eV; ΔE 0.85 ± 0.03 eV

C[CH:3]([CH2:2][BH2:1])[CH3:4] → C[CH:3]=[CH2:2].[BH2:1][CH3:4] (loss of propene): broken B1–C2, C3–C4; formed B1–C4; Ea = 1.65 ± 0.02 eV; ΔE 0.98 ± 0.02 eV

CC(C[BH2:1])[CH3:2] → CC1C[BH:1][CH2:2]1.[H:3][H:4] (loss of hydrogen): broken B1–H3, C2–H4; formed B1–C2, H3–H4; Ea = 1.89 ± 0.02 eV; ΔE 1.46 ± 0.02 eV

C[CH:3](C)[CH2:2][BH2:1] → C[CH:3](C)[BH:1][CH3:2] (rearrangement): broken B1–H4, C2–C3; formed B1–C3, C2–H4; Ea = 2.28 ± 0.02 eV; ΔE -0.42 ± 0.02 eV

C=CC[BH:1][CH:2]=O → C=CC[BH2-:1][C:2]#[O+] ([1,2] hydrogen shift): broken C2–H3; formed B1–H3; Ea = 0.28 ± 0.02 eV; ΔE -0.80 ± 0.02 eV

C=CC[BH:1][CH:2]=[O:3] → C=CC[B:1]1[CH2:2][O:3]1 (rearrangement): broken B1–H4; formed B1–O3, C2–H4; Ea = 1.75 ± 0.02 eV; ΔE -1.05 ± 0.02 eV

N1=[C:1]2[NH:2][O:3][CH:4]2O1 → N(O[CH:4]=[O:3])=[C:1]=[NH:2] (rearrangement): broken C1–C4, N2–O3; Ea = 0.46 ± 0.09 eV; ΔE -4.45 ± 0.02 eV

N1O[CH:3]2[C:2]1=[N:1][O:4]2 → N(O[CH:3]=[O:4])[C:2]#[N:1] (rearrangement): broken N1–O4, C2–C3; Ea = 0.63 ± 0.09 eV; ΔE -4.72 ± 0.02 eV

N1=C2NO[CH:1]2[O:2]1 → N(C1=[CH:1]ON1)=[O:2] (ring opening): broken C1–O2; Ea = 0.74 ± 0.02 eV; ΔE -1.35 ± 0.02 eV

C[PH:1][C:2](C)(C#N)[NH2:3] → C/[P:1]=[C:2](/C)C#N.[NH3:3] (loss of ammonia): broken P1–H4, C2–N3; formed N3–H4; Ea = 2.14 ± 0.02 eV; ΔE 0.42 ± 0.02 eV

C[PH:1][C:2](C)(C#N)[NH2:3] → C/[P:1]=[C:2](\C)C#N.[NH3:3] (loss of ammonia): broken P1–H4, C2–N3; formed N3–H4; Ea = 2.28 ± 0.02 eV; ΔE 0.53 ± 0.02 eV

C[PH:1][C:2](C)(C#N)[NH2:3] → C[C:2](C#N)=[NH:3].C[PH2:1] (fragmentation): broken P1–C2, N3–H4; formed P1–H4; Ea = 2.39 ± 0.09 eV; ΔE 0.93 ± 0.02 eV

CP[C:1](C#N)([CH3:2])[NH2:3] → CP[C:1](C#N)=[CH2:2].[NH3:3] (loss of ammonia): broken C1–N3, C2–H4; formed N3–H4; Ea = 3.20 ± 0.02 eV; ΔE 0.66 ± 0.02 eV